Lowest calculated barriers found (gas phase, no zero-point energy; reactants and products apart; from a machine-learned potential)

From OCC1(P)CCSP1

| product | barrier (eV) | reaction energy (eV) |
|---|---|---|
| C=C(P)CCSPO | 2.31 ± 0.03 | 0.05 ± 0.02 |
| OCC12CCS[PH2]1P2 | 2.44 ± 0.03 | 1.79 ± 0.02 |
| OCC(=P)CCSP | 2.79 ± 0.02 | 1.03 ± 0.02 |
| C=C1CCSP1.OP | 3.27 ± 0.02 | 0.47 ± 0.02 |
| C=CC(P)(CO)PS | 3.29 ± 0.02 | 0.83 ± 0.02 |
| OC1(P)CCSPC1 | 3.59 ± 0.03 | 0.09 ± 0.02 |
| CCSPC(=P)CO | 3.72 ± 0.03 | 0.74 ± 0.03 |
| C=O.PC1CCSP1 | 3.90 ± 0.02 | 0.88 ± 0.02 |

---

From CC1=C(C#N)OC(O)(F)C1

| product | barrier (eV) | reaction energy (eV) |
|---|---|---|
| CC1=C(C#N)OC(=O)C1.F | 1.61 ± 0.03 | 0.11 ± 0.03 |
| C/C(CC(=O)F)=C(/O)C#N | 1.87 ± 0.03 | -0.02 ± 0.03 |
| CC(CC(=O)F)C(=O)C#N | 2.12 ± 0.03 | -0.20 ± 0.03 |
| CC(/C=C(/O)F)=C(/O)C#N | 3.16 ± 0.03 | 0.93 ± 0.03 |
| C/C(=C/C(O)F)C(=O)C#N | 3.52 ± 0.03 | 0.82 ± 0.03 |
| CC(C)=C(C#N)OC(=O)F | 3.78 ± 0.03 | 0.06 ± 0.03 |

---

From Cl/C=N/Cl.N#CC1=CCC1

| product | barrier (eV) | reaction energy (eV) |
|---|---|---|
| N#C[C@]1(Cl)CC[C@H]1/N=C\Cl | 1.52 ± 0.09 | -1.99 ± 0.03 |
| N#C[C@]1([C@H](Cl)NCl)C=CC1 | 1.59 ± 0.03 | -0.71 ± 0.03 |
| Cl[C@H]1N=C=C2CC[C@@H]2N1Cl | 1.60 ± 0.03 | 1.29 ± 0.03 |
| Cl[C@H]1N=C=C2CC[C@H]2N1Cl | 1.71 ± 0.03 | 0.97 ± 0.03 |
| N#CC1=CCC1N(Cl)CCl | 1.73 ± 0.03 | -0.71 ± 0.03 |
| N#CC1(N(Cl)CCl)C=CC1 | 1.88 ± 0.03 | -0.40 ± 0.03 |

---

From C#C/C(Cl)=C(/C)CC

| product | barrier (eV) | reaction energy (eV) |
|---|---|---|
| C=C=C(Cl)/C(C)=C/C | 2.10 ± 0.02 | -0.03 ± 0.02 |
| C=C=C(Cl)/C(C)=C\C | 2.25 ± 0.03 | 0.05 ± 0.02 |
| C=C=C(Cl)C1(C)CC1 | 2.80 ± 0.09 | 0.36 ± 0.02 |
| C=C=C(Cl)C(=C)CC | 3.37 ± 0.02 | 0.04 ± 0.02 |
| C=C1CCC(C)=C1Cl | 3.47 ± 0.02 | -1.54 ± 0.02 |
| C=C(C)C(Cl)=C=CC | 3.56 ± 0.02 | -0.10 ± 0.02 |

---

From C=C=C[C@]1(C)C[C@H]1O

| product | barrier (eV) | reaction energy (eV) |
|---|---|---|
| C=C/C=C(/C)C(=C)O | 2.32 ± 0.09 | -1.20 ± 0.01 |
| C#C/C=C(/C)C(C)O | 2.34 ± 0.09 | -0.49 ± 0.01 |
| CC1=CC1(C)CC=O | 2.70 ± 0.01 | -0.05 ± 0.01 |
| C=C=CC(C)(C)C=O | 2.86 ± 0.09 | -0.81 ± 0.01 |
| C=C=CC(C)CC=O | 3.16 ± 0.01 | -0.74 ± 0.01 |

---

From C=C=NOP.CC1CNC1=S

| product | barrier (eV) | reaction energy (eV) |
|---|---|---|
| C=C(NOP)SC1=NCC1C | 0.52 ± 0.03 | -0.60 ± 0.03 |